Calculated reactions, lowest barriers found (gas phase, electronic energies; products apart; closed-shell steps only)

**C=C=C1SNCC1N**
* CC#CSNCC=N, barrier 50.5 ± 0.6 kcal/mol   ΔE 14.4 ± 0.6 kcal/mol
* C=C[C@]12N[C@H]1CNS2, barrier 59.6 ± 2.1 kcal/mol   ΔE -1.2 ± 0.6 kcal/mol
* C#CC1=CCNS1.N, barrier 59.8 ± 0.6 kcal/mol   ΔE 17.1 ± 0.6 kcal/mol  (loss of ammonia)
* C=C1NCC(N)C1=S, barrier 62.8 ± 2.1 kcal/mol   ΔE -26.6 ± 0.6 kcal/mol  ([1,3] shift of a group)
* C=CC(=S)C(N)C=N, barrier 71.2 ± 0.6 kcal/mol   ΔE -12.6 ± 0.6 kcal/mol
* C=C=C(CN)SN=C, barrier 75.7 ± 2.1 kcal/mol   ΔE 17.6 ± 0.6 kcal/mol


**ClC1=C2OCSC1S2**
* C=S.O=C1SC=C1Cl, barrier 6.1 ± 0.6 kcal/mol   ΔE -30.1 ± 0.6 kcal/mol  (retro-[4+2] cycloaddition)
* S=C1OCSC=C1Cl, barrier 21.6 ± 0.6 kcal/mol   ΔE -63.6 ± 0.6 kcal/mol  (ring opening)


**C=C(C)C(C)=C(N)N**
* CC(C)=C(C)C(=N)N, barrier 25.2 ± 0.6 kcal/mol   ΔE -8.1 ± 0.6 kcal/mol  ([1,5] hydrogen shift)
* C=C(C)/C(C)=C(/[NH-])[NH3+], barrier 52.7 ± 0.6 kcal/mol   ΔE 38.4 ± 0.6 kcal/mol  ([1,3] hydrogen shift)


**C1=NC2CC[BH-]3C1[S+]32**
* C1=[N+]=CC2S[BH-]2CC1, barrier 21.8 ± 0.6 kcal/mol   ΔE 16.8 ± 0.6 kcal/mol  (ring opening)
* C=C[BH-]1C2CN=C[S+]12, barrier 65.2 ± 0.6 kcal/mol   ΔE 20.4 ± 0.6 kcal/mol
* C1=C[NH+]=CC2S[BH-]2C1, barrier 71.4 ± 0.6 kcal/mol   ΔE 16.1 ± 0.6 kcal/mol
* [C]1NC2CC[BH-]3C1[S+]32, barrier 72.8 ± 0.6 kcal/mol   ΔE 31.1 ± 0.6 kcal/mol  ([1,2] hydrogen shift)
* SC1=NC=CBCC1, barrier 77.7 ± 2.1 kcal/mol   ΔE 18.4 ± 0.6 kcal/mol


**CCC[C@](N)(Cl)O[C@H](C)SC**
* CCCC(=N)OC(C)SC.Cl, barrier 10.7 ± 0.8 kcal/mol   ΔE 5.9 ± 0.8 kcal/mol  (loss of hydrogen chloride)
* CC/C=C(/N)Cl.CSC(C)O, barrier 62.7 ± 0.8 kcal/mol   ΔE 19.5 ± 0.8 kcal/mol


**C=CC(=O)SN(C)CF**
* C=CC(O)=S.C=NCF, barrier 56.9 ± 0.6 kcal/mol   ΔE 12.7 ± 0.6 kcal/mol
* C/N=C/F.C=CC(O)=S, barrier 58.5 ± 0.6 kcal/mol   ΔE 7.9 ± 0.6 kcal/mol
* C=C=C(O)SN(C)CF, barrier 73.7 ± 0.6 kcal/mol   ΔE 29.0 ± 0.6 kcal/mol  ([1,3] hydrogen shift)
* C/N=C\F.C=CC(O)=S, barrier 82.6 ± 0.7 kcal/mol   ΔE 7.1 ± 0.6 kcal/mol